Addition, calculated (electronic energies, gas phase; relative to separate molecules; closed-shell steps only)

(barrier, reaction energy; kcal/mol)
C=CC(=O)CS(C)(=O)=O.P | CC(P)C(=O)CS(C)(=O)=O | 42.2 ± 2.1 | -25.9 ± 0.7
COC(O)CO.N=CS/N=C\F | CO[C@@H](CO)O[C@H](N)S/N=C\F | 54.8 ± 0.9 | -10.4 ± 0.8
C=CC(C)=O.COO | C/C=C(/C)OCOO | 52.1 ± 2.0 | -8.5 ± 0.3
C=CC(=O)CCOC.N | COCC/C(O)=C\CN | 56.0 ± 0.6 | -0.5 ± 0.6
C=CC(=O)CC(C)C.S | CC(C)CC(=O)CCS | 48.4 ± 0.6 | -21.4 ± 0.6
C=CC(=O)C[SiH3].[SiH4] | C/C=C(/C[SiH3])O[SiH3] | 27.6 ± 0.5 | -40.4 ± 0.5
CC(=O)/C=C/F.CO | C/C(O)=C/C(F)CO | 47.7 ± 0.6 | -19.0 ± 0.6
CC(=O)/C=C/CF.CS | CSC(CCF)C(C)=O | 44.8 ± 0.7 | -23.6 ± 0.6
C=CC(=O)COC(F)(F)F.P | C=CC(COC(F)(F)F)OP | 65.2 ± 0.8 | -14.9 ± 0.8
C=CC(=O)CCC(C)=O.FB(F)F | C=C(C(=[OH+])CCC(C)=O)[B-](F)(F)F | 62.3 ± 0.9 | 14.3 ± 0.9
CC(=O)/C=C/F.c1ccncc1 | C=C(/C=C/F)OC1CC=CC=N1 | 62.4 ± 0.8 | 24.5 ± 0.8
C=CC(=O)CC(C)(C)C.F | CC(F)C(=O)CC(C)(C)C | 49.0 ± 0.7 | -14.0 ± 0.7
C#N.CC(=O)/C=C/OC(F)(F)F | C=NOC(=C)/C=C/OC(F)(F)F | 66.8 ± 0.9 | 38.1 ± 0.8
Br.C#CCC(=O)C=C | C=CC(=O)CC(=C)Br | 34.6 ± 0.6 | -31.9 ± 0.6
C=CC(=O)CC(F)F.F | O/C(=C\CF)CC(F)F | 23.4 ± 0.7 | -3.6 ± 0.6